Lowest calculated barriers found (gas phase, no zero-point energy; reactants and products apart; from a machine-learned potential, ±3 kJ/mol)

{
  "reactant": "C/N=C(\\F)SCl.C=C1CPC1C",
  "reactions_kj_mol": [
    {
      "product": "C=N[C@@](F)(C[C@@H]1CP[C@@H]1C)SCl",
      "barrier": 140,
      "reaction_energy": -90,
      "type": "addition"
    },
    {
      "product": "C=N[C@@](F)(SCl)[C@@]1(C)CP[C@@H]1C",
      "barrier": 151,
      "reaction_energy": -100,
      "type": "addition"
    },
    {
      "product": "C/N=C/SCl.C=C1CP(F)C1C",
      "barrier": 250,
      "reaction_energy": -95
    },
    {
      "product": "C=C1CP(N(C)[C@@H](F)SCl)[C@@H]1C",
      "barrier": 261,
      "reaction_energy": -100,
      "type": "addition"
    }
  ]
}
{
  "reactant": "C/C(C=O)=C/C(N)N",
  "reactions_kj_mol": [
    {
      "product": "CC1=C[C@@H](N)N[C@@H]1O",
      "barrier": 128,
      "reaction_energy": -36
    },
    {
      "product": "C/C(C=C(N)N)=C/O",
      "barrier": 139,
      "reaction_energy": -25,
      "type": "[1,5] hydrogen shift"
    },
    {
      "product": "C/C(=C/C(=N)N)CO",
      "barrier": 166,
      "reaction_energy": -36
    },
    {
      "product": "C/C(C=O)=C/C=N.N",
      "barrier": 235,
      "reaction_energy": 38,
      "type": "loss of ammonia"
    },
    {
      "product": "C[C@@H](C=O)[C@H]1N[C@@H]1N",
      "barrier": 276,
      "reaction_energy": 48
    }
  ]
}
{
  "reactant": "CN(C)/C(O)=C(\\O)N(C)S",
  "reactions_kj_mol": [
    {
      "product": "C/N=C(/O)C(=O)N(C)C.S",
      "barrier": 94,
      "reaction_energy": -103,
      "type": "loss of hydrogen sulfide"
    },
    {
      "product": "CN(S)/C(O)=C(\\[O-])[NH+](C)C",
      "barrier": 152,
      "reaction_energy": 66,
      "type": "[1,3] hydrogen shift"
    },
    {
      "product": "CN(C)/C(O)=C(\\[O-])[NH+](C)S",
      "barrier": 178,
      "reaction_energy": 117,
      "type": "[1,3] hydrogen shift"
    }
  ]
}